Loss of ammonia, calculated (gas phase, electronic energies; products apart; closed-shell steps only; ±3 kJ/mol)

reaction energy in kJ/mol
C=CN(O)CCN → C=CN(O)C=C.N: 58
CC(C)=C(C)CC(N)N → CC(C)=C(C)CC=N.N: 54
C[C@H]1NCO[C@@H]1ON → CC1NCOC1=O.N: -191
CC(O)P(C)N → C=PC(C)O.N: 144
CN(/C=C(/F)S)C(N)(O)S → CN(/C=C(/F)S)C(=O)S.N: -29
CCOC(C)/C(CC)=C(/N)O → CCOC(C)C(=C=O)CC.N: 65
CC[C@](C)(F)C[C@H](N)CN → C=C(N)CC(C)(F)CC.N: 30
N[C@H]1CC[C@@H](CF)N1N → N.NN1C=CCC1CF: 77
CCOC(=O)C(C)(C)N → C=C(C)C(=O)OCC.N: 68
CC(N)(O)O[SiH3] → CC(=O)O[SiH3].N: -9
C#CC(N)(CC)CCC → C#C/C(=C/CC)CC.N: 51
CP1C=N[C@H](N)[C@H]1Cl → CP1=CN=CC=1Cl.N: 52